Calculated reactions, lowest barriers found (electronic energies, gas phase; products apart; closed-shell steps only)

reaction, barrier, reaction energy (kJ/mol)
C=CC(Cl)C(F)=C(C)C>>C=C/C=C(/F)C(=C)C.Cl  186 ± 3  +55 ± 3
C=CC(Cl)C(F)=C(C)C>>C=C/C=C(/F)C(C)(C)Cl  200 ± 3  -7 ± 3
C=CC(Cl)C(F)=C(C)C>>C=C(C)[C@]1(F)CC[C@@H]1Cl  262 ± 9  -4 ± 3
C=CC(Cl)C(F)=C(C)C>>CC(C)=C(F)C1(Cl)CC1  307 ± 3  +22 ± 3
C=CC(Cl)C(F)=C(C)C>>C=CC(Cl)=C=C(C)C.F  307 ± 3  +86 ± 3
CC(O)(CF)C(N)=O>>C[C@]1(CF)O[C@@]1(N)O  214 ± 2  +141 ± 2
CC(O)(CF)C(N)=O>>CC(O)(CF)C(=N)O  217 ± 2  +58 ± 2
CC(O)(CF)C(N)=O>>CC(=O)CF.N.[C-]#[O+]  262 ± 2  +129 ± 2
CC(O)(CF)C(N)=O>>C=C(CF)C(N)=O.O  311 ± 2  +79 ± 2
CC(O)(CF)C(N)=O>>C/C(=C\F)C(N)=O.O  328 ± 2  +69 ± 2
CC(O)(CF)C(N)=O>>C/C(=C/F)C(N)=O.O  347 ± 2  +69 ± 2
N=C1C(=O)C(=O)CCC1=C=S>>O=C1CCC2=C(N=[SH]#C2)C1=O  252 ± 4  +193 ± 3
N=C1C(=O)C(=O)CCC1=C=S>>NC1=C([O-])C(=O)CC=C1C#[S+]  412 ± 9  +103 ± 9
ONC1=C=CNOC1>>[O-]NC1=CC=[NH+]OC1  9 ± 2  -171 ± 2
ONC1=C=CNOC1>>C=O.N=CC#CNO  87 ± 2  -76 ± 2
ONC1=C=CNOC1>>O/N=C1/C=CNOC1  120 ± 2  -212 ± 2